Lowest calculated barriers found (gas phase, no zero-point energy; reactants and products apart)

reaction, reaction energy, barrier (kJ/mol)
CCSC(=O)[BH2-]C(C)=C=[NH+]F -> CCSC(=O)BC(C)C#N.F | -360 ± 3 | 38 ± 3
CCC(C)(CO)C(=N)S -> CCC(C)(CO)C(N)=S | -47 ± 3 | 122 ± 3
CCC(C)(CO)C(=N)S -> C=O.CC/C(C)=C(/N)S | 106 ± 3 | 141 ± 3
CCC(C)(CO)C(=N)S -> C=O.CC/C(C)=C(\N)S | 106 ± 3 | 154 ± 3
CCC(C)(CO)C(=N)S -> CCC(C)(C#N)CO.S | 26 ± 3 | 219 ± 3
CCC(C)(CO)C(=N)S -> CCC(C)CO.N=C=S | 34 ± 3 | 333 ± 3
CCC(C)(CO)C(=N)S -> C=O.CCC(C)C(=N)S | 85 ± 3 | 401 ± 3
C=CC1ON=C=NS1 -> C=CC=O.N#CN=S | -128 ± 9 | 5 ± 2
C=CC1ON=C=NS1 -> C=CC=S.N#CN=O | 0 ± 2 | 97 ± 9
N=COCC=O.O=C=C1NC1=O -> N=COCC(O)C(=C=O)N=C=O | -258 ± 4 | 36 ± 4
C=C(O)SCC.O[C@@H]1C[C@H](O)C1 -> CCS[C@](C)(O)O[C@@H]1C[C@H](O)C1 | -85 ± 4 | 174 ± 4
C[C@]1(Cl)C(=O)[C@H]1N -> C/C(Cl)=C(/[O-])C=[NH2+] | -41 ± 2 | 14 ± 2
C[C@]1(Cl)C(=O)[C@H]1N -> C/C(Cl)=C/N.[C-]#[O+] | -122 ± 2 | 130 ± 2
C[C@]1(Cl)C(=O)[C@H]1N -> CC(=C=O)C=N.Cl | -63 ± 2 | 150 ± 2